Calculated reactions (gas phase, no zero-point energy; closed-shell steps only)

Reactions of CCCC(C)(C=C=O)NN
- CCCC1(C)C=C(O)NN1: activation energy 159 ± 3 kJ/mol
- CCCC1(C)CC(=O)NN1: activation energy 202 ± 3 kJ/mol
- CCCC1(C)C=C(O)N1N: activation energy 277 ± 3 kJ/mol
- CCCC(C)(C#CO)NN: activation energy 391 ± 3 kJ/mol
- C/C(C=C=O)=N\N.CCC: activation energy 461 ± 3 kJ/mol

---

Reactions of ClC1=NC[BH-]([N+]23OC2CCS3)C1
- O=CCCSN1BCC(Cl)=NC1: activation energy 35 ± 4 kJ/mol

---

Reactions of CP[C@H](C)C[C@@H](C)N
- C/C=C\C(C)PC.N: activation energy 307 ± 2 kJ/mol  (loss of ammonia)
- C=CCC(C)PC.N: activation energy 307 ± 2 kJ/mol  (loss of ammonia)
- CC=N.CPC(C)C: activation energy 352 ± 9 kJ/mol
- C.CPC(C)CC=N: activation energy 364 ± 9 kJ/mol  (loss of methane)
- C.C/P=C\CC(C)N: activation energy 376 ± 9 kJ/mol  (loss of methane)
- CCCC(C)NPC: activation energy 398 ± 2 kJ/mol